Calculated reactions, lowest barriers found (gas phase, electronic energies; reactants and products apart; closed-shell steps only)

product, barrier, reaction energy (kcal/mol)

**C[BH2-]O[N+](=O)/C=C/N(C)C**
CBO/[N+]([O-])=C\CN(C)C	9.3 ± 0.7	-27.8 ± 0.7

---

**CC(=O)CCCC#N**
CC1(O)CCC=C=N1	62.9 ± 0.6	51.2 ± 0.6
C=C=N.C=CC(C)=O	68.0 ± 0.6	51.7 ± 0.6
C=C(O)CCCC#N	70.8 ± 0.6	12.5 ± 0.6
C/C(O)=C/CCC#N	73.5 ± 0.6	11.8 ± 0.6
CC(=O)C1CC[C]N1	79.9 ± 0.6	41.4 ± 0.6
CC1=CCCC(=N)O1	80.0 ± 0.6	7.9 ± 0.6
C.N#CCCC=C=O	90.8 ± 0.6	28.7 ± 0.6
CC(=O)CCC=C=N	94.4 ± 0.6	28.2 ± 0.6

---

**C=C1CCC(C)N1CCl**
C=CCC/C(C)=N/CCl	68.1 ± 0.6	18.1 ± 0.6
C/C=C/C/C(C)=N/CCl	83.2 ± 0.6	16.0 ± 0.6
CC1=[N+](CCl)[C-](C)CC1	83.5 ± 0.6	39.3 ± 0.7
C=CCCC(=C)NCCl	85.9 ± 0.6	17.8 ± 0.6
C=C1[CH-]CC(C)[NH+]1CCl	86.2 ± 0.6	61.1 ± 0.7
C=C1CCCCN1CCl	109.5 ± 0.6	1.0 ± 0.6

---

**O=C=CC1=C=NCC1**
N#CC1(C=C=O)CC1	16.5 ± 2.1	-55.0 ± 2.1

---

**O=C=C1C=C2CC1O2**
O=C=C1[C@@H]2[C]O[C@H]1C2	13.3 ± 2.0	-18.2 ± 2.0
C=C=CC(=C=O)C=O	26.4 ± 2.0	-76.6 ± 2.0

---

**C=COCN=C.CN1CC[SiH2]1**
C=NCOC1CCCN(C)[SiH2]1	55.9 ± 0.8	-36.5 ± 0.8
C=NCOC(C)CN1CC[SiH2]1	85.8 ± 0.8	-26.5 ± 0.8